Isomers, calculated energies in kJ/mol (gas phase, no zero-point energy; best shapes found)

isomer,energy
C[C@]1(Cl)OC[C@]2(Br)OC[C@@H]21,0
C[C@@]1(Cl)OC[C@]2(Br)OC[C@H]12,15 ± 3
Cl[C@H]1COC[C@]2(Br)OC[C@H]12,27 ± 3
C/C(Cl)=C/CO/C(Br)=C\O,65 ± 3
C=C(Cl)[C@H]1CO[C@@]1(Br)CO,70 ± 3

---

isomer,energy
C/N=C/C(N)(S)C(=O)Br,0
C=NC(Br)(OC)C(N)=S,25 ± 3
CO/C(Br)=N/C=C(/N)S,32 ± 3
CO/C(Br)=N\C=C(/N)S,48 ± 3
CO[C@]1(Br)N=C[C@]1(N)S,105 ± 3
[C-]#[N+][C@@](Br)(OC)[C@@H](N)S,113 ± 3
CO[C@]1(Br)N[C@@H]2S[C@@]21N,119 ± 3
CO[C@]1(Br)N=C[C@]1([NH3+])[S-],188 ± 3

---

isomer,energy
C[C@H]1C(C(=O)F)[C@@H]1C,0
C[C@H]1C=C(F)O[C@@H]1C,45 ± 2
C[C@@H](F)[C@@H](C)C=C=O,57 ± 2
C=CC(C)/C=C(\O)F,89 ± 2

---

isomer,energy
C/C=C(\C=C=O)OC(=O)CBr,0
CC=C=C=C(O)OC(=O)CBr,123 ± 3
C/C=C(\C#CO)OC(=O)CBr,127 ± 3

---

isomer,energy
C[C@]1(C2C=C2)OC(=O)[C@@H]1C=O,0
CC(O)(C(=C=O)C=O)C1C=C1,29 ± 2
C[C@]1(O)C2=CO[C@H]3[C@@H](C2=O)[C@H]31,79 ± 2

---

isomer,energy
C=C(COC)C(O)CC,0
CC[C@H](O)[C@H]1C[C@H]1OC,24 ± 2
CC[C@H]1O[C@]1(C)COC,30 ± 2
CC[C@H]1O[C@@]1(C)COC,32 ± 2